Loss of propene: 6 computed examples (gas phase, no zero-point energy; closed-shell steps only)

barrier in kcal/mol
CC(C)C(=O)C(=O)NN | C=CC.NNC(=O)C=O | 77.9 ± 0.7
C=NC1(CCC)C(=S)C1=S | C=CC.C=NC1=C(S)C1=S | 45.0 ± 2.1
CC1=CC(Br)(C(C)C)C1 | C=CC.CC1C=C(Br)C1 | 66.6 ± 0.6
CC(C)SC(Br)(CN)CO | C=CC.NCC(S)(Br)CO | 72.1 ± 0.7
C=C(C)[SiH](N)Cl | C=CC.N=[SiH]Cl | 77.3 ± 0.5
CC(C)SC(=C=C=O)C(=O)Br | C=CC.O=C=CC(=S)C(=O)Br | 40.1 ± 0.8